Calculated reactions, lowest barriers found (gas phase, no zero-point energy; products apart; closed-shell steps only; machine-learned potential)

CCCO/C(C)=C\ON
* C=CC.CC(=O)CON, activation energy 46.2 ± 0.6 kcal/mol   ΔE 1.1 ± 0.6 kcal/mol  (loss of propene)
C=C[Si@@H](Cl)[C@H]1CCC[C@@H]1C
* Cl[Si@@H]1CCC[C@H]2CCC[C@@H]21, activation energy 91.6 ± 0.7 kcal/mol   ΔE -20.1 ± 0.7 kcal/mol
* C[C@H]1[C@H]2CC[C@@H]1[Si@H](Cl)CC2, activation energy 93.4 ± 0.7 kcal/mol   ΔE -19.1 ± 0.7 kcal/mol
C[C@@H](NS)[C@](F)(Br)C#N
* Br.C/C(NS)=C(/F)C#N, activation energy 58.3 ± 2.1 kcal/mol   ΔE 7.9 ± 0.6 kcal/mol  (loss of hydrogen bromide)
* C/C=N/S.N=C=C(F)Br, activation energy 59.1 ± 0.7 kcal/mol   ΔE 50.0 ± 0.7 kcal/mol
* C/C=N\S.N=C=C(F)Br, activation energy 59.2 ± 0.6 kcal/mol   ΔE 50.4 ± 0.7 kcal/mol
* C[C@@](F)(C#N)[C@H](Br)NS, activation energy 68.6 ± 0.6 kcal/mol   ΔE -6.2 ± 0.6 kcal/mol
* C=CNS.N=C=C(F)Br, activation energy 69.2 ± 0.6 kcal/mol   ΔE 56.5 ± 0.6 kcal/mol
* C[C@H]1N(S)C(=N)[C@@]1(F)Br, activation energy 83.5 ± 0.6 kcal/mol   ΔE 4.8 ± 0.6 kcal/mol